Loss of ketene, calculated reaction energy and barrier (gas phase, no zero-point energy; products apart; closed-shell steps only; machine-learned potential, ±0.03 eV)

(reaction energy, barrier; eV)
COC(=O)C(Br)COC(C)=O | C=C=O.COC(=O)C(Br)CO | 1.65 | 3.38
C=C(O)C(Br)CCC | C=C=O.CCCCBr | 0.75 | 4.11
COCC(Br)COC(C)=O | C=C=O.COCC(Br)CO | 1.65 | 3.34
CC(=O)NCCBr | C=C=O.NCCBr | 1.85 | 3.31
CC(=O)OCC(Br)N(C)C | C=C=O.CN(C)C(Br)CO | 1.64 | 3.32
CC(=O)CC(Br)CCCO | C=C=O.CC(Br)CCCO | 1.21 | 4.22
CC(=O)C(C)Br | C=C=O.CCBr | 1.20 | 3.97
CC(=O)CC(Br)C1CCC1 | C=C=O.CC(Br)C1CCC1 | 1.19 | 3.92
C#CCC(Br)OC(C)=O | C#CCC(O)Br.C=C=O | 1.57 | 3.12
CC(=O)NC(Br)C[Si](C)(C)C | C=C=O.C[Si](C)(C)CC(N)Br | 1.73 | 3.44